Reactions found by calculation (gas phase, no zero-point energy; products apart)

reactant: O=C1CC=[C:1]2[S:2][C:3](=O)[N:4]12
product: O=C(CC=[C:1]=[S:2])[N:4]=[C:3]=O
bonds: broken C1–N4, S2–C3
barrier: 135 ± 3 kJ/mol
reaction energy: 35 ± 3 kJ/mol

reactant: O=[C:1]1C[CH:2]=C2[S:3][C:4](=O)[N:5]21
product: O=[C:1]1C[CH:2]1C(=[S:3])[N:5]=[C:4]=O
bonds: broken C1–N5, S3–C4; formed C1–C2
barrier: 203 ± 3 kJ/mol
reaction energy: 125 ± 3 kJ/mol

reactant: O=C1SC2=[CH:3][CH2:2][C:1](=O)[N:4]12
product: O=C1SC([CH2:3][CH:2]=[C:1]=O)=[N:4]1
bonds: broken C1–N4, C2–H5; formed C3–H5
barrier: 258 ± 3 kJ/mol
reaction energy: 99 ± 3 kJ/mol

reactant: O=C1CC=[C:1]2[S:2][C:3](=O)[N:4]12
product: O=C1CC=[C:1]=[N:4]1.O=[C:3]=[S:2]
bonds: broken C1–S2, C3–N4
barrier: 259 ± 3 kJ/mol
reaction energy: 247 ± 9 kJ/mol

reactant: O=C1SC2=C[CH2:2][C:1](=O)[N:3]12
product: O=C1SC(/C=[CH:2]\[CH:1]=O)=[N:3]1
bonds: broken C1–N3, C2–H4; formed C1–H4
barrier: 266 ± 3 kJ/mol
reaction energy: 101 ± 3 kJ/mol

reactant: O=C1SC2=C[CH2:2]C(=[O:1])N12
product: O=C1SC2=C[CH:2]=C([OH:1])N12
bonds: broken C2–H3; formed O1–H3
barrier: 321 ± 3 kJ/mol
reaction energy: 57 ± 3 kJ/mol